Calculated reaction path (electronic energies, gas phase; ±0.03 eV)

CC(=O)OCC(N)S(C)(=O)=O → CC(=O)OCC=N.CS(=O)O

Reactant (Å):
C -1.236 -0.884 0.366
C -1.158 0.559 0.829
N -2.093 -1.002 -0.783
S 0.374 -1.636 -0.021
C 1.343 -1.493 1.447
O 0.100 -3.028 -0.249
O 0.999 -0.865 -1.061
O -0.697 1.396 -0.231
C 0.572 1.857 -0.129
C 0.993 2.533 -1.392
O 1.254 1.717 0.852
H -1.630 -1.490 1.184
H -0.518 0.677 1.699
H -2.168 0.884 1.062
H -1.728 -0.442 -1.543
H -2.143 -1.964 -1.094
H 0.802 -1.950 2.272
H 1.569 -0.446 1.628
H 2.253 -2.054 1.246
H 1.816 3.207 -1.187
H 1.326 1.753 -2.077
H 0.159 3.061 -1.848

Transition state (Å), 1.52 eV above it:
C -1.815 -0.502 0.561
C -1.781 0.974 0.759
N -1.794 -1.033 -0.615
S 0.732 -1.467 0.397
C 2.177 -2.203 1.154
O 0.047 -2.690 -0.184
O 1.263 -0.588 -0.669
O -1.177 1.577 -0.370
C 0.078 2.110 -0.144
C 0.742 2.451 -1.434
O 0.521 2.255 0.957
H -1.962 -1.157 1.408
H -1.224 1.211 1.662
H -2.800 1.354 0.857
H -1.546 -0.406 -1.372
H -1.348 -2.003 -0.638
H 1.858 -2.892 1.932
H 2.786 -1.401 1.563
H 2.707 -2.729 0.361
H 1.547 3.152 -1.247
H 1.151 1.519 -1.824
H 0.026 2.857 -2.143

Product (Å), at +0.63 eV:
C -2.338 -0.188 0.783
C -2.510 1.289 0.567
N -1.563 -0.940 0.120
S 1.511 -1.563 0.388
C 2.923 -2.611 0.103
O 0.467 -2.778 0.140
O 1.448 -0.646 -0.761
O -1.579 1.791 -0.379
C -0.357 2.109 0.141
C 0.585 2.546 -0.931
O -0.108 2.012 1.311
H -2.937 -0.625 1.578
H -2.403 1.805 1.520
H -3.501 1.488 0.160
H -1.056 -0.405 -0.589
H -0.429 -2.378 0.241
H 2.948 -3.387 0.863
H 3.808 -1.983 0.162
H 2.813 -3.036 -0.892
H 1.344 3.190 -0.497
H 1.067 1.650 -1.323
H 0.057 3.051 -1.735

Bond lengths, start to saddle to product (Å; atoms in order): C1-S4 1.82, 2.73, 4.10; N3-H16 1.01, 1.07, 1.84; O6-H16 2.62, 1.62, 0.99


OCC1=CCC=C=C1 → C#C/C=C(\C=C)CO (ring opening)

Reactant (Å):
O 1.385 2.379 0.458
C 1.668 1.087 -0.071
C 0.396 0.306 -0.104
C 0.238 -0.870 0.530
C -1.046 -1.690 0.466
C -1.799 -1.330 -0.793
C -1.707 -0.038 -1.095
C -0.843 0.888 -0.676
H 2.147 2.940 0.304
H 2.062 1.177 -1.088
H 2.408 0.566 0.541
H 1.039 -1.259 1.148
H -0.795 -2.750 0.425
H -1.603 -1.544 1.398
H -2.131 -2.098 -1.476
H -1.068 1.930 -0.498

Transition state (Å), 1.13 eV above it:
O 1.333 2.493 0.012
C 1.628 1.110 0.113
C 0.392 0.290 -0.120
C 0.268 -0.925 0.586
C -0.675 -1.925 0.318
C -2.244 -1.069 -0.540
C -1.866 0.092 -0.877
C -0.729 0.871 -0.714
H 2.159 2.974 -0.027
H 2.378 0.827 -0.633
H 2.034 0.867 1.100
H 0.813 -0.971 1.523
H -0.670 -2.373 -0.667
H -0.865 -2.642 1.111
H -2.867 -1.867 -0.892
H -0.736 1.945 -0.823

Product (Å), at -0.41 eV:
O 1.253 2.458 -0.269
C 1.520 1.186 0.284
C 0.348 0.266 0.097
C 0.531 -1.050 0.716
C 0.008 -2.205 0.292
C -2.970 -0.644 -0.987
C -1.934 -0.061 -0.773
C -0.745 0.691 -0.564
H 2.046 2.990 -0.190
H 2.398 0.731 -0.188
H 1.730 1.262 1.358
H 1.183 -1.066 1.584
H -0.623 -2.256 -0.582
H 0.212 -3.124 0.821
H -3.870 -1.179 -1.165
H -0.737 1.696 -0.963

Changing bonds at start, saddle and product (Å; atoms numbered as listed): C5-C6 1.51, 1.98, 3.60


CC(N)c1ccc(C(F)(F)F)cc1 → N[C@@H]1C[C@@]12C=C[C@@H](C(F)(F)F)C=C2

Reactant (Å):
C 0.337 2.122 0.182
C 0.436 2.405 1.677
N 1.619 2.447 -0.439
C 0.003 0.668 -0.057
C -1.319 0.277 -0.257
C -1.649 -1.062 -0.428
C -0.646 -2.023 -0.399
C -0.982 -3.463 -0.638
F -0.897 -3.781 -1.940
F -2.226 -3.761 -0.252
F -0.153 -4.287 0.012
C 0.679 -1.647 -0.203
C 0.999 -0.308 -0.032
H -0.490 2.717 -0.225
H -0.499 2.163 2.177
H 0.658 3.459 1.852
H 1.233 1.805 2.112
H 1.561 2.350 -1.444
H 1.864 3.409 -0.245
H -2.100 1.026 -0.283
H -2.676 -1.356 -0.582
H 1.454 -2.399 -0.179
H 2.025 -0.005 0.116

Transition state (Å), 3.81 eV above it:
C 0.469 2.119 -0.069
C 0.109 1.144 1.070
N 1.843 2.545 -0.085
C 0.166 0.858 -0.749
C -1.196 0.527 -1.113
C -1.601 -0.686 -0.671
C -0.602 -1.420 0.079
C -1.041 -2.672 0.764
F -1.268 -3.686 -0.091
F -2.179 -2.489 1.446
F -0.120 -3.109 1.633
C 0.735 -1.401 -0.483
C 1.155 -0.189 -0.914
H -0.293 2.886 -0.211
H -0.303 -0.235 0.897
H -0.792 1.435 1.598
H 0.986 0.915 1.665
H 2.070 2.981 -0.969
H 2.009 3.228 0.641
H -1.850 1.260 -1.563
H -2.621 -1.036 -0.738
H 1.384 -2.262 -0.412
H 2.169 0.039 -1.199

Product (Å), at +1.65 eV:
C 0.516 2.127 -0.673
C 0.431 2.404 0.788
N 1.831 2.056 -1.245
C 0.104 1.010 0.276
C -1.313 0.609 0.267
C -1.717 -0.649 0.455
C -0.760 -1.784 0.678
C -0.942 -2.839 -0.400
F -0.669 -2.376 -1.621
F -2.201 -3.300 -0.421
F -0.144 -3.895 -0.186
C 0.675 -1.342 0.737
C 1.057 -0.078 0.548
H -0.293 2.511 -1.285
H -1.022 -2.309 1.603
H -0.389 3.000 1.158
H 1.369 2.510 1.313
H 1.820 1.538 -2.113
H 2.181 2.983 -1.444
H -2.051 1.388 0.112
H -2.772 -0.887 0.447
H 1.414 -2.105 0.942
H 2.106 0.183 0.592

Changing bonds at start, saddle and product (Å; atoms numbered as listed): C2-H15 1.09, 1.45, 5.00; C2-C4 2.49, 1.84, 1.52; C7-H15 4.92, 1.47, 1.10